Reactions found by calculation (gas phase, electronic energies; relative to separate molecules; products apart, ions in contact; closed-shell steps only)

F[CH:1]1[CH2:2][N:3]1[Cl:4]>>F[CH:1]=[N+:3]=[CH2:2].[Cl-:4]
broken C1–C2, N3–Cl4
Ea = 40 ± 1 kcal/mol, ΔE +20 ± 1 kcal/mol

F[CH:1]1[CH2:2][N:3]1Cl>>F/[C:1]([CH3:2])=[N:3]\Cl
broken C1–H4, C2–N3; formed C2–H4
Ea = 56 ± 1 kcal/mol, ΔE -29 ± 1 kcal/mol

FC1[CH2:1][N:2]1[Cl:3]>>FC1[CH:1]=[N:2]1.[ClH:3]
broken C1–H4, N2–Cl3; formed Cl3–H4
Ea = 71 ± 1 kcal/mol, ΔE -3 ± 1 kcal/mol

C1[CH:2]([F:1])[N:3]1[Cl:4]>>C1[CH:2]([Cl:4])[N:3]1[F:1]
broken F1–C2, N3–Cl4; formed F1–N3, C2–Cl4
Ea = 83 ± 1 kcal/mol, ΔE +20 ± 1 kcal/mol

---

C[C@H]1SS[CH2:1][C@@:2]1(C)[F:3]>>CC1SS[CH:1]=[C:2]1C.[FH:3]
broken C1–H4, C2–F3; formed F3–H4
Ea = 59 ± 1 kcal/mol, ΔE +13 ± 1 kcal/mol

C[C@@]1(F)CS[S:3][C@@H:2]1[CH3:1]>>CC(F)(CS[SH:3])[CH:2]=[CH2:1]
broken C1–H4, C2–S3; formed S3–H4
Ea = 59 ± 2 kcal/mol, ΔE +19 ± 1 kcal/mol

C[C@H]1SSC[C@@:1]1([CH3:2])[F:3]>>CC1SSC[C:1]1=[CH2:2].[FH:3]
broken C1–F3, C2–H4; formed F3–H4
Ea = 61 ± 1 kcal/mol, ΔE +17 ± 1 kcal/mol

C[C@@H]1[C@](C)(F)[CH2:3][S:2][S:1]1>>C[C@H]([C@](C)(F)[CH:3]=[S:2])[SH:1]
broken S1–S2, C3–H4; formed S1–H4
Ea = 75 ± 2 kcal/mol, ΔE +21 ± 1 kcal/mol

C[C@H:1]1SSC[C@@:2]1(C)[F:3]>>C[C@:1]1([F:3])SSC[C@H:2]1C
broken C1–H4, C2–F3; formed C1–F3, C2–H4
Ea = 80 ± 1 kcal/mol, ΔE +1 ± 1 kcal/mol

---

C[C@@]1(F)C[NH:1][C@:2]12C=[N:3]2>>CC1(F)C[N:1]=[C:2]1C=[NH:3]
broken N1–H4, C2–N3; formed N3–H4
Ea = 30 ± 2 kcal/mol, ΔE -24 ± 1 kcal/mol

C[C@@]1(F)CN[C@@:1]12N=[CH:2]2>>CC1(F)CN/[C:1]1=N\[CH:2]
broken C1–C2
Ea = 43 ± 1 kcal/mol, ΔE +15 ± 1 kcal/mol

C[C@@:1]1(F)CN[C@@:2]12N=[CH:3]2>>C[C@@:1]1(F)CN[C:2]2=N[C@@H:3]12
broken C1–C2; formed C1–C3
Ea = 69 ± 2 kcal/mol, ΔE +4 ± 1 kcal/mol

F[C@:2]1([CH3:1])CN[C@@:3]12N=[CH:4]2>>F[C:2](CN[C:3]1=N[CH2:4]1)=[CH2:1]
broken C1–H5, C2–C3; formed C4–H5
Ea = 76 ± 1 kcal/mol, ΔE -7 ± 1 kcal/mol

---

CC(=[O:1])[C:2]1(Cl)[C@H](C)[C@H:3]1[CH3:4]>>C/C([OH:1])=[C:2](\Cl)C(C)[CH:3]=[CH2:4]
broken C2–C3, C4–H5; formed O1–H5
Ea = 37 ± 1 kcal/mol, ΔE +9 ± 1 kcal/mol

CC(=[O:1])[C:2]1(Cl)[C@H](C)[C@H:3]1C>>CC1=[C:2](Cl)[C@H](C)[C@@H:3](C)[O:1]1
broken C2–C3; formed O1–C3
Ea = 47 ± 1 kcal/mol, ΔE -7 ± 1 kcal/mol

C[C@@H]1[C@@H](C)C1(Cl)C([CH3:1])=[O:2]>>C[C@@H]1[C@@H](C)C1(Cl)C(=[CH2:1])[OH:2]
broken C1–H3; formed O2–H3
Ea = 69 ± 1 kcal/mol, ΔE +14 ± 1 kcal/mol

CC(=O)[C:1]1([Cl:2])[C@H](C)[C@H:3]1C>>CC(=O)[C:1]1=[C:3](C)C1C.[ClH:2]
broken C1–Cl2, C3–H4; formed Cl2–H4
Ea = 76 ± 1 kcal/mol, ΔE +40 ± 1 kcal/mol

---

CCOC(C)[S:1][CH2:2][OH:3]>>CCOC(C)[SH:1].[CH2:2]=[O:3]
broken S1–C2, O3–H4; formed S1–H4
Ea = 57 ± 1 kcal/mol, ΔE +21 ± 1 kcal/mol

CCO[CH:1]([CH3:2])[S:3]CO>>CCO[CH:1]=[CH2:2].OC[SH:3]
broken C1–S3, C2–H4; formed S3–H4
Ea = 60 ± 1 kcal/mol, ΔE +24 ± 1 kcal/mol

CC[O:1][CH:2](SCO)[CH3:3]>>CC[OH:1].OCS[CH:2]=[CH2:3]
broken O1–C2, C3–H4; formed O1–H4
Ea = 72 ± 1 kcal/mol, ΔE +21 ± 1 kcal/mol

CCO[CH:1](C)[S:2][CH2:3]O>>CCO[C:1](C)=[S:2].O[CH3:3]
broken C1–H4, S2–C3; formed C3–H4
Ea = 72 ± 1 kcal/mol, ΔE +9 ± 1 kcal/mol

CC(SCO)[O:3][CH2:2][CH3:1]>>CC(SCO)[OH:3].[CH2:1]=[CH2:2]
broken C1–H4, C2–O3; formed O3–H4
Ea = 77 ± 1 kcal/mol, ΔE +18 ± 1 kcal/mol

CCO[CH:1]([CH3:2])[S:3]CO>>CCO[CH2:1][CH2:2][S:3]CO
broken C1–S3, C2–H4; formed C1–H4, C2–S3
Ea = 91 ± 1 kcal/mol, ΔE +6 ± 1 kcal/mol

---

C=CC(S)C[SH:2].CNSSC#[CH:1]>>C=CC(S)C[S:2][CH2:1][C]SSNC
broken S2–H3; formed C1–S2, C1–H3
Ea = 38 ± 2 kcal/mol, ΔE +6 ± 1 kcal/mol